Computed reactions, easiest found (gas phase, no zero-point energy; reactants and products apart; closed-shell steps only)

**CCOC([SiH3])C(N)N**

| product | reaction energy (kcal/mol) | barrier (kcal/mol) |
|---|---|---|
| CCO/C=C/N.N[SiH3] | +3.2 ± 0.6 | 48.5 ± 0.6 |
| CCOC([SiH3])C=N.N | +14.8 ± 0.6 | 59.6 ± 0.6 |
| CCO/C([SiH3])=C\N.N | +9.1 ± 0.6 | 67.6 ± 0.6 |
| C=C.NC(N)C(O)[SiH3] | +17.6 ± 0.6 | 71.6 ± 0.6 |
| NC(N)C1OCC[SiH2]1.[H][H] | +12.9 ± 0.6 | 81.6 ± 0.6 |

---

**CC1OC(=O)OC(=S)O1**

| product | reaction energy (kcal/mol) | barrier (kcal/mol) |
|---|---|---|
| CC=O.O=C=O.O=C=S | -24.3 ± 0.6 | 28.2 ± 0.6 |
| CC(=O)OC(=S)OC=O | +5.5 ± 0.6 | 75.2 ± 0.7 |

---

**CC1=CCN(C)OC1**

| product | reaction energy (kcal/mol) | barrier (kcal/mol) |
|---|---|---|
| C=NC/C=C(/C)CO | -15.8 ± 0.6 | 61.7 ± 0.6 |
| C/N=C/C=C(/C)CO | -26.7 ± 0.6 | 68.7 ± 0.6 |

---

**C#CC(C)(N)N.S=C1COC1=S**

| product | reaction energy (kcal/mol) | barrier (kcal/mol) |
|---|---|---|
| C#CC(C)(N)NSC1=C(S)OC1 | +3.2 ± 0.8 | 19.9 ± 0.8 |
| CC(N)(N)/C=C/SC1=COC1=S | -25.4 ± 0.8 | 28.8 ± 0.8 |
| C#CC(C)(N)NSC1=C(S)CO1 | +4.5 ± 0.8 | 29.8 ± 0.8 |
| C#C[C@@](C)(N)NS[C@H]1OCC1=S | -0.4 ± 0.8 | 47.0 ± 0.8 |

---

**CC[C@@H]1[C@H](S)[C@@]12CS2**

| product | reaction energy (kcal/mol) | barrier (kcal/mol) |
|---|---|---|
| CC[C@H]1CC(=S)[C@H]1S | -12.0 ± 0.6 | 43.4 ± 2.1 |
| CC[C@H]1/C(=C/S)[C@H]1S | +5.5 ± 0.6 | 58.3 ± 2.1 |
| CC[C@H](C=S)[C@H]1CS1 | -12.7 ± 0.6 | 60.2 ± 0.6 |

---

**CCC1=C(OC)CC(N)=NO1**

| product | reaction energy (kcal/mol) | barrier (kcal/mol) |
|---|---|---|
| CCC1=C(OC)CC(=N)NO1 | +9.1 ± 0.8 | 50.2 ± 0.8 |
| CCC1=C(OC)C=C([NH3+])[N-]O1 | +58.9 ± 0.8 | 77.9 ± 0.8 |
| CCC1=C=CC(N)=NO1.CO | +52.1 ± 0.8 | 79.8 ± 0.8 |
| CCC1=C(OC)CC1(N)N=O | +31.1 ± 0.8 | 83.3 ± 2.1 |
| CC[C@@]12ON1[C@H](N)C=C2OC | +13.0 ± 0.8 | 84.1 ± 0.8 |
| CC/C(ON=C=N)=C(/C)OC | +31.8 ± 0.8 | 108.2 ± 0.8 |

---

**C/C=N\C(C)(CC)C(C)C**

| product | reaction energy (kcal/mol) | barrier (kcal/mol) |
|---|---|---|
| C=C.CC/N=C(\C)C(C)C | +18.0 ± 0.7 | 56.5 ± 0.7 |
| C=C/N=C(/C)C(C)C.CC | +13.6 ± 0.7 | 73.9 ± 0.7 |
| C.[C-]#[N+]C(C)(CC)C(C)C | +8.9 ± 0.7 | 84.0 ± 0.7 |
| C/C=N\C(C)=C/C.CCC | +12.8 ± 0.7 | 107.1 ± 0.7 |
| C/C=N\C(CC)C(C)(C)C | -6.2 ± 0.7 | 121.2 ± 0.8 |

---

**C=C1CSN1C.N=NC1SN1O**

| product | reaction energy (kcal/mol) | barrier (kcal/mol) |
|---|---|---|
| CN1SCC1(C)N/N=C1/SN1O | -21.8 ± 0.8 | 38.9 ± 0.8 |
| CN1SCC1CN/N=C1/SN1O | -15.8 ± 0.8 | 39.3 ± 0.8 |

---

**CC(C)N1CSCC1C**

| product | reaction energy (kcal/mol) | barrier (kcal/mol) |
|---|---|---|
| C=[N+](C(C)C)C(C)C[S-] | +51.0 ± 0.6 | 56.9 ± 0.6 |
| CC(C)[NH+]1CS[CH-]C1C | +68.1 ± 0.6 | 73.3 ± 0.6 |
| C.CC(C)[N+]1=CSC[CH-]1 | +48.4 ± 0.6 | 84.8 ± 0.6 |

---

**N=NC(=O)C=O.OC1=COCC1**

| product | reaction energy (kcal/mol) | barrier (kcal/mol) |
|---|---|---|
| O=CC(=O)NNC1OCCC1=O | -54.1 ± 0.8 | 3.2 ± 0.8 |
| N=N[C@@H](C=O)O[C@@H]1OCC=C1O | -18.6 ± 0.8 | 30.6 ± 0.9 |

---

**CCC#CC(CC)CBr**

| product | reaction energy (kcal/mol) | barrier (kcal/mol) |
|---|---|---|
| Br.C=C(C#CCC)CC | +17.7 ± 0.7 | 57.2 ± 0.7 |
| CCC1=CC(CBr)CC1 | -28.4 ± 0.6 | 78.9 ± 0.6 |
| C=C=C(C)C(CC)CBr | +1.0 ± 0.6 | 85.1 ± 2.1 |
| CCC(C=C1CC1)CBr | +8.1 ± 0.6 | 107.2 ± 0.7 |
| C#CCC.CC/C=C/Br | +28.9 ± 0.6 | 113.1 ± 0.7 |

---

**O=C1OC(Br)=NCC1=S**

| product | reaction energy (kcal/mol) | barrier (kcal/mol) |
|---|---|---|
| O=C1SC12CN=C(Br)O2 | +11.1 ± 0.6 | 39.6 ± 0.6 |
| O=c1oc(Br)ncc1S | -15.8 ± 0.6 | 52.2 ± 0.6 |
| O=C=C1CN(C(=O)Br)S1 | +24.8 ± 0.6 | 55.8 ± 2.1 |
| C=NC(=O)Br.O=C=C=S | +55.4 ± 2.1 | 63.0 ± 2.1 |
| O=CC(=S)/C=N\C(=O)Br | +14.3 ± 0.6 | 66.9 ± 0.7 |